Computed reactions, easiest found (gas phase, no zero-point energy; products apart; closed-shell steps only; from a machine-learned potential)

reaction, reaction energy, barrier (kJ/mol)
NCC/C=C\CS>>C=C/C=C\CN.S  +75 ± 2  233 ± 2
NCC/C=C\CS>>NCCCC1CS1  -17 ± 2  235 ± 2
NCC/C=C\CS>>C=CC(S)CCN  -1 ± 2  246 ± 9
NCC/C=C\CS>>C=C/C=C\CS.N  +45 ± 2  269 ± 2
CS[C@@](C)(F)[C@H](N)C(C)C>>CS/C(C)=C(/N)C(C)C.F  +35 ± 3  233 ± 3
CS[C@@](C)(F)[C@H](N)C(C)C>>C=C(F)C(N)C(C)C.CS  +102 ± 3  287 ± 3
CS[C@@](C)(F)[C@H](N)C(C)C>>CC(C)C=N.C[C]SC.F  +320 ± 3  342 ± 3
CS[C@@](C)(F)[C@H](N)C(C)C>>CCC.CSC(C)(F)C=N  +84 ± 3  446 ± 3
S=C1CSC[C@@H]1[C@@H](Br)CCl>>Br.S=C1CSCC1/C=C/Cl  +98 ± 3  247 ± 3
S=C1CSC[C@@H]1[C@@H](Br)CCl>>Br.S=C1CSCC1/C=C\Cl  +95 ± 3  249 ± 3
S=C1CSC[C@@H]1[C@@H](Br)CCl>>SC1=CSC[C@@H]1[C@@H](Br)CCl  +6 ± 3  253 ± 3
S=C1CSC[C@@H]1[C@@H](Br)CCl>>SC1=C(C(Br)CCl)CSC1  +1 ± 3  260 ± 3
S=C1CSC[C@@H]1[C@@H](Br)CCl>>C=C(S)[C@H](C=S)[C@@H](Br)CCl  +100 ± 3  262 ± 9
S=C1CSC[C@@H]1[C@@H](Br)CCl>>Br.S=C1CSC/C1=C/CCl  +86 ± 3  269 ± 3
S=C1CSC[C@@H]1[C@@H](Br)CCl>>C=C(Br)C1CSCC1=S.Cl  +86 ± 3  286 ± 3